Computed activation energies (gas phase, electronic energies; ±0.4 kcal/mol)

ClCC(=[O:1])[SH:2] → ClCC([OH:1])=[S:2] ([1,3] hydrogen shift): broken S2-H3; formed O1-H3; barrier 32.6 kcal/mol

O=[C:2]([CH2:1][Cl:4])[SH:3] → O=[C:2]([CH2:1][SH:3])[Cl:4] (rearrangement): broken C1-Cl4, C2-S3; formed C1-S3, C2-Cl4; barrier 60.1 kcal/mol

O=[C:2]([CH2:1]Cl)[SH:3] → O=[C:2]=[CH:1]Cl.[SH2:3] (loss of hydrogen sulfide): broken C1-H4, C2-S3; formed S3-H4; barrier 66.2 kcal/mol

SC([CH2:1]Cl)=[O:2] → S/C(=[CH:1]\Cl)[OH:2] ([1,3] hydrogen shift): broken C1-H3; formed O2-H3; barrier 66.7 kcal/mol

O=[C:2]([CH2:1]Cl)[SH:3] → Cl[CH3:1].O=[C:2]=[S:3] (loss of chloromethane): broken C1-C2, S3-H4; formed C1-H4; barrier 72.7 kcal/mol

S[C:2]([CH2:1][Cl:4])=[O:3] → S[C:2]1([Cl:4])[CH2:1][O:3]1 (rearrangement): broken C1-Cl4; formed C1-O3, C2-Cl4; barrier 77.1 kcal/mol